Lowest calculated barriers found (electronic energies, gas phase; products apart; closed-shell steps only; from a machine-learned potential)

reaction, reaction energy, barrier (kcal/mol)
OC1=COCC=C=N1>>C=CC#[N+]/C(O)=C\[O-],-0.7 ± 0.6,19.5 ± 0.6
OC1=COCC=C=N1>>C=CC1=NC1(O)C=O,-19.8 ± 0.6,25.7 ± 0.7
OC1=COCC=C=N1>>OC1=N[C][C@@H]2CO[C@H]12,23.9 ± 2.1,40.3 ± 0.6
OC1=COCC=C=N1>>OC1=NC#CCOC1,6.1 ± 0.6,46.5 ± 0.6
OC1=COCC=C=N1>>[O-]C1=COCC=C=[NH+]1,11.0 ± 2.1,47.1 ± 2.1
OC1=COCC=C=N1>>N#CCCOC=C=O,-27.0 ± 0.6,72.1 ± 0.6
CCC(C)C#CC=O>>C=C.CC=C=CC=O,22.1 ± 0.3,56.5 ± 0.4
CCC(C)C#CC=O>>CC/C(C)=C\C=C=O,-16.8 ± 0.3,71.4 ± 0.3
CCC(C)C#CC=O>>CCC1CC1=C=CO,25.6 ± 0.3,76.0 ± 0.3
CCC(C)C#CC=O>>C[C@@H]1C(=C=CO)[C@H]1C,24.0 ± 0.3,76.6 ± 0.3